Easiest reactions found, calculated (gas phase, no zero-point energy; reactants and products apart; from a machine-learned potential, ±3 kJ/mol)

Reactions of C=C(Cl)C#N.OC1=C(Cl)OC1
1. C=C(Cl)/C=N/C1(Cl)OCC1=O; activation energy 128 kJ/mol, energy change -127 kJ/mol  (addition)


Reactions of NC#CON.O=C1CNC1=S
1. N=C=CON.O=C1CN=C1S; activation energy 28 kJ/mol, energy change -31 kJ/mol
2. N=C=C(ON)C1(O)CNC1=S; activation energy 49 kJ/mol, energy change -167 kJ/mol  (addition)